Ring closure (ring of 6): 5 computed examples (gas phase, no zero-point energy)

reaction energy in kJ/mol
C=C/C(O)=C(/C)C=N>>CC1=CNCC=C1O  -34 ± 2
C=NC#CC(N)CN>>NCC1[C-]=C=NC[NH2+]1  200 ± 2
C=C(O)C(=S)N=C=C=CCN>>NC/C=C1/C#[N+]C([S-])=C(O)C1  31 ± 9
C=C=N/C(C)=C\N=C>>C=C1CN=CC(C)=N1  -134 ± 2
C=C/N=C(\CN)C(C)=O>>C/C([O-])=C1/C[NH2+]CC=N1  99 ± 3